Calculated reactions, lowest barriers found (gas phase, no zero-point energy; reactants and products apart; closed-shell steps only)

Start: CCC(C)C(=O)CCN
1. C=C(O)C(C)CC.C=N; activation energy 50 ± 1 kcal/mol; energy change +34 ± 1 kcal/mol
2. CCC(C)=C=O.CCN; activation energy 92 ± 1 kcal/mol; energy change +31 ± 1 kcal/mol
3. C=N.CCC(C)C(C)=O; activation energy 105 ± 1 kcal/mol; energy change +23 ± 1 kcal/mol

Start: C/N=C(/N)C=O.S=C1[C@@H]2CC[C@H]12
1. C/N=C(\C=O)[NH2+][C@]1([S-])[C@H]2CC[C@H]21; activation energy 14 ± 1 kcal/mol; energy change +4 ± 1 kcal/mol

Start: C=N[C@H](O)[C@H]1CCN1C
1. C=N.CN1CCC1C=O; activation energy 52 ± 1 kcal/mol; energy change +20 ± 1 kcal/mol
2. C/N=C\O.CN1C=CC1; activation energy 60 ± 1 kcal/mol; energy change +28 ± 1 kcal/mol
3. C=C.C=NC(O)/C=N\C; activation energy 72 ± 2 kcal/mol; energy change +24 ± 1 kcal/mol

Start: O=C1C[C@H]2[C@@H](O)N12
1. C=CC(O)N=C=O; activation energy 20 ± 1 kcal/mol; energy change -28 ± 1 kcal/mol
2. O=CC1CC(=O)N1; activation energy 34 ± 1 kcal/mol; energy change -29 ± 1 kcal/mol
3. O=CC1CC(O)=N1; activation energy 36 ± 1 kcal/mol; energy change -14 ± 1 kcal/mol
4. O=C(O)CC1C=N1; activation energy 47 ± 1 kcal/mol; energy change -10 ± 1 kcal/mol
5. O=CN1CCC1=O; activation energy 72 ± 1 kcal/mol; energy change -39 ± 1 kcal/mol

Start: CC(O)(F)CP
1. CC(=O)CP.F; activation energy 41 ± 1 kcal/mol; energy change +9 ± 1 kcal/mol
2. C/C(O)=C/P.F; activation energy 51 ± 1 kcal/mol; energy change +16 ± 1 kcal/mol
3. C=C(O)CP.F; activation energy 54 ± 1 kcal/mol; energy change +21 ± 1 kcal/mol
4. C=C(C)O.FP; activation energy 56 ± 1 kcal/mol; energy change +14 ± 1 kcal/mol
5. C/C(F)=C/P.O; activation energy 74 ± 1 kcal/mol; energy change +22 ± 1 kcal/mol
6. CC1(F)CPO1.[H][H]; activation energy 82 ± 1 kcal/mol; energy change +25 ± 1 kcal/mol
7. CC(=O)F.CP; activation energy 87 ± 1 kcal/mol; energy change +6 ± 1 kcal/mol
8. C.O=C(F)CP; activation energy 89 ± 1 kcal/mol; energy change +5 ± 1 kcal/mol

Start: CCC1=CCC(=S)CC1C
1. C=C/C(=C\CC(=C)S)CC; activation energy 54 ± 1 kcal/mol; energy change +24 ± 1 kcal/mol
2. CCC1=CCC(S)=CC1C; activation energy 60 ± 1 kcal/mol; energy change +2 ± 1 kcal/mol
3. CC[C@]12S[C@@]3(C[C@@H]1C)C[C@H]32; activation energy 69 ± 2 kcal/mol; energy change +59 ± 1 kcal/mol

Start: N=NC1=CC2=NN1S2.NC1=NC(=O)SC=N1
1. N/N=C1\C(C2=NC(N)=NC(=O)S2)C2=NN1S2; activation energy 29 ± 3 kcal/mol; energy change -46 ± 2 kcal/mol

Start: C=C1[C@H](C(=O)O)CC[C@H]1S
1. CC1=CCCC1S.O=C=O; activation energy 41 ± 1 kcal/mol; energy change -10 ± 1 kcal/mol
2. C[C@@]12S[C@@H]1CC[C@H]2C(=O)O; activation energy 55 ± 1 kcal/mol; energy change -10 ± 1 kcal/mol
3. OC1(O)CC2=C(S)CCC21; activation energy 70 ± 1 kcal/mol; energy change +36 ± 1 kcal/mol
4. C=C1CCCC1S.O=C=O; activation energy 77 ± 1 kcal/mol; energy change -5 ± 1 kcal/mol
5. O[C@H]1OCC2=C1CC[C@H]2S; activation energy 81 ± 1 kcal/mol; energy change +21 ± 1 kcal/mol
6. O=C1OC[C@H]2[C@H]1CC[C@H]2S; activation energy 81 ± 1 kcal/mol; energy change +4 ± 1 kcal/mol
7. C=CC(S)/C(C)=C\C(=O)O; activation energy 84 ± 2 kcal/mol; energy change +14 ± 1 kcal/mol

Start: CC1CCC=NN1C
1. C=NC(C)CCC=N; activation energy 72 ± 1 kcal/mol; energy change 0 ± 1 kcal/mol
2. C/C=C\C/C=N\NC; activation energy 76 ± 2 kcal/mol; energy change +19 ± 1 kcal/mol
3. CC1CC[C]NN1C; activation energy 81 ± 1 kcal/mol; energy change +40 ± 1 kcal/mol

Start: C=C(CCO)/N=C(/C)[O-]
1. C=C1CCOC(C)([O-])N1; activation energy 29 ± 1 kcal/mol; energy change +19 ± 1 kcal/mol

Start: CPCC1=CC1
1. C=C1CC1.C=P; activation energy 38 ± 1 kcal/mol; energy change +18 ± 1 kcal/mol
2. CP1CC12CC2; activation energy 69 ± 1 kcal/mol; energy change -21 ± 1 kcal/mol
3. CC=C=CPC; activation energy 80 ± 1 kcal/mol; energy change -21 ± 1 kcal/mol

Start: C=CC1NO1.CC1=C(C=O)N1
1. CC1=N[C@]1(C=O)[C@@H](C)[C@H]1NO1; activation energy 9 ± 1 kcal/mol; energy change -63 ± 1 kcal/mol
2. CC1=N[C@]1(C=O)[C@H](C)[C@@H]1NO1; activation energy 10 ± 1 kcal/mol; energy change -64 ± 1 kcal/mol
3. CC1=C(C(O)C/C=C2\NO2)N1; activation energy 48 ± 1 kcal/mol; energy change -9 ± 1 kcal/mol
4. C=C[C@]1([C@]2(C)N/C2=C\O)NO1; activation energy 66 ± 1 kcal/mol; energy change -45 ± 1 kcal/mol